Lowest calculated barriers found (gas phase, electronic energies; relative to separate molecules; products apart, ions in contact; closed-shell steps only)

Reactions of CB1C=CCC1.ClCC1(Cl)CO1

| product | barrier (kcal/mol) | reaction energy (kcal/mol) | kind |
|---|---|---|---|
| CB1CC/C=C\C(Cl)(CCl)CO1 | 37.8 ± 0.9 | -59.9 ± 0.8 |  |

Reactions of C#CN=C.C=CSB(C)C

| product | barrier (kcal/mol) | reaction energy (kcal/mol) | kind |
|---|---|---|---|
| CB(C)SC1C=C=NCC1 | 22.5 ± 0.7 | -26.9 ± 0.7 | [4+2] cycloaddition |
| C=CSB(C)/C(=C\C)N=C | 31.6 ± 0.7 | -41.6 ± 0.7 |  |
| C=NC(=C)/C=C/SB(C)C | 68.4 ± 0.7 | -47.3 ± 0.7 | addition |

Reactions of C/C=C1/NCS1.NC(N)SS

| product | barrier (kcal/mol) | reaction energy (kcal/mol) | kind |
|---|---|---|---|
| C[C@H](SSC(N)N)[C@H]1NCS1 | 54.1 ± 0.8 | -19.6 ± 0.8 | addition |

Reactions of C=C(CCCO)C(=O)C=O

| product | barrier (kcal/mol) | reaction energy (kcal/mol) | kind |
|---|---|---|---|
| C/C(CCC=O)=C(/O)C=O | 49.6 ± 2.0 | -11.5 ± 0.4 |  |
| O=CC(=O)C1CCCOC1 | 53.9 ± 0.4 | -11.2 ± 0.4 |  |
| CC1(C(=O)C=O)CCCO1 | 57.7 ± 0.4 | -11.5 ± 0.4 |  |
| C=C(C=O)CCCOC=O | 67.7 ± 0.4 | -15.6 ± 0.4 |  |
| C=CCC(=C)C(=O)C=O.O | 72.3 ± 0.4 | 12.2 ± 0.4 | loss of water |
| C=C(CC)C(=O)C=O.C=O | 97.2 ± 0.4 | 18.5 ± 0.4 | loss of formaldehyde |

Reactions of C=C=C(CC)CCN=C

| product | barrier (kcal/mol) | reaction energy (kcal/mol) | kind |
|---|---|---|---|
| C=C[C@]1(CC)C[C@@H]1N=C | 52.5 ± 0.6 | -6.0 ± 0.6 |  |
| C=C[C@]1(CC)C[C@H]1N=C | 52.7 ± 0.6 | -6.2 ± 0.6 |  |
| C=C.C=NCCC#CC | 57.6 ± 0.7 | 24.7 ± 0.6 | loss of ethylene |
| C=CC1(CCN=C)CC1 | 59.7 ± 2.1 | -3.8 ± 0.6 |  |

Reactions of C=C1C[C@H](CCO)[C@@H](C)C1

| product | barrier (kcal/mol) | reaction energy (kcal/mol) | kind |
|---|---|---|---|
| C=C[C@H]1CC(=C)C[C@@H]1C.O | 70.7 ± 0.4 | 10.8 ± 0.4 | loss of water |
| C=C(C)C/C(=C/C)CCO | 84.3 ± 2.0 | 15.0 ± 0.4 |  |

Reactions of CNC(C)CBr

| product | barrier (kcal/mol) | reaction energy (kcal/mol) | kind |
|---|---|---|---|
| CC/C=[NH+]/C.[Br-] | 55.9 ± 0.5 | 0.7 ± 0.5 | loss of bromide |
| Br.C=C(C)NC | 56.0 ± 0.4 | 14.2 ± 0.5 | loss of hydrogen bromide |
| C[NH2+]C(C)[CH-]Br | 66.6 ± 0.4 | 57.7 ± 0.4 | [1,3] hydrogen shift |
| C=CCBr.CN | 67.7 ± 0.4 | 22.2 ± 0.4 | loss of methylamine |
| C/N=C(/C)CBr.[H][H] | 103.9 ± 0.4 | 29.8 ± 0.4 | loss of hydrogen |

Reactions of CNC(C)(CN)SC=C=N

| product | barrier (kcal/mol) | reaction energy (kcal/mol) | kind |
|---|---|---|---|
| C/N=C(\C)CN.N=CC=S | 40.0 ± 0.7 | 12.1 ± 0.7 |  |
| C/N=C(/C)CN.N=CC=S | 43.1 ± 0.7 | 15.1 ± 0.7 |  |
| C=C(CN)NC.N=CC=S | 49.1 ± 0.7 | 13.7 ± 0.7 |  |
| CN1C(=N)CSC1(C)CN | 49.2 ± 0.7 | -31.9 ± 0.7 |  |
| CN/C(C)=C/N.N=CC=S | 49.5 ± 0.7 | 15.9 ± 0.7 |  |
| CNC(C)(CN)SCC#N | 69.8 ± 0.7 | -21.7 ± 0.7 |  |

Reactions of CCC1=CCNNC1=O

| product | barrier (kcal/mol) | reaction energy (kcal/mol) | kind |
|---|---|---|---|
| CCC1=CCNN=C1O | 46.7 ± 0.6 | 8.0 ± 0.6 | [1,3] hydrogen shift |
| CCC1=C([O-])[NH2+]NC=C1 | 59.9 ± 0.6 | 36.7 ± 0.6 | hydrogen shift |
| CCC1=C([O-])[NH+]=NCC1 | 60.4 ± 0.7 | 35.3 ± 2.1 | hydrogen shift |
| C=CC(=C=O)CC.N=N | 74.3 ± 0.7 | 53.0 ± 0.6 | retro-[4+2] cycloaddition |
| CCC1=CCN2NC12O | 75.8 ± 0.6 | 29.5 ± 0.6 |  |
| CCC1=C(O)NNC=C1 | 80.0 ± 0.6 | 20.3 ± 0.6 | [1,5] hydrogen shift |
| CC/C(=C/C=N)C(=N)O | 82.6 ± 0.7 | -1.1 ± 0.6 |  |
| C=NNC(=O)C(=C)CC | 101.5 ± 2.1 | 15.1 ± 0.6 |  |

Reactions of C/C(=C(/O)S)C(CN)CO

| product | barrier (kcal/mol) | reaction energy (kcal/mol) | kind |
|---|---|---|---|
| CC(=C=S)C(CN)CO.O | 46.6 ± 0.7 | 15.7 ± 0.7 | loss of water |
| CC(=C=O)C(CN)CO.S | 54.5 ± 0.8 | 17.6 ± 0.7 | loss of hydrogen sulfide |
| C/C(=C/CO)C(O)S.C=N | 56.8 ± 0.7 | 28.0 ± 0.7 |  |
| C[C@H](C(=O)S)[C@@H](CN)CO | 60.6 ± 0.7 | -18.1 ± 0.7 | [1,3] hydrogen shift |
| C=C(CO)/C(C)=C(\O)S.N | 64.9 ± 0.7 | 14.7 ± 0.7 | loss of ammonia |
| C/C(=C/CN)C(O)(S)CO | 77.2 ± 2.1 | 3.6 ± 0.7 | [1,3] shift of a group |
| C[C@]1([C@H](O)S)OC[C@H]1CN | 79.9 ± 0.7 | 12.2 ± 0.7 |  |
| C/C(CCN)=C(/O)S.C=O | 95.8 ± 0.7 | 17.0 ± 0.7 | loss of formaldehyde |
| C/C(CCO)=C(/O)S.C=N | 109.2 ± 0.7 | 21.5 ± 0.7 |  |

Reactions of CC1=CC2ON1CS2

| product | barrier (kcal/mol) | reaction energy (kcal/mol) | kind |
|---|---|---|---|
| C=S.Cc1ccon1 | 16.4 ± 0.6 | -0.5 ± 0.6 | retro-[4+2] cycloaddition |
| CC1=NCSC1C=O | 30.3 ± 0.6 | -48.0 ± 0.6 |  |

Reactions of OCCC1CC=CS1

| product | barrier (kcal/mol) | reaction energy (kcal/mol) | kind |
|---|---|---|---|
| OC/C=C/C/C=C\S | 63.8 ± 0.6 | 21.1 ± 0.6 |  |
| OCCC/C=C\C=S | 67.1 ± 0.6 | 15.8 ± 0.6 |  |
| OCCC1CC[C]S1 | 67.3 ± 0.6 | 41.2 ± 0.6 | [1,2] hydrogen shift |
| C=CC1CC=CS1.O | 73.9 ± 0.6 | 12.4 ± 0.6 | loss of water |
| OCC/C=C/CC=S | 75.2 ± 0.6 | 20.2 ± 0.6 |  |